Computed activation energies (gas phase, electronic energies; relative to separate molecules; ±1.7 kJ/mol)

CC(=O)CCO.O=CO

| product | barrier (kJ/mol) | kind |
|---|---|---|
| CC(O)(CCO)OC=O | 47 | addition |
| CC(=O)CCOC(O)O | 180 | addition |
| C=C(CCO)OC(O)O | 181 | addition |

---

O=CCC1CCC1.O=CO

| product | barrier (kJ/mol) | kind |
|---|---|---|
| O=COC(O)CC1CCC1 | 42 | addition |
| OC(O)O/C=C/C1CCC1 | 167 | addition |
| CC1CCC1.O=COC=O | 295 |  |
| O=CC[C@H]1CC[C@H]1C(O)O | 346 | addition |
| O=COCC1CCC1.[CH]O | 474 |  |